Calculated reactions, lowest barriers found (gas phase, electronic energies; reactants and products apart)

C=C1CC1C(N)=O

| product | barrier (kcal/mol) | reaction energy (kcal/mol) | kind |
|---|---|---|---|
| C=C1CC1C(=N)O | 45.6 ± 0.5 | 11.7 ± 0.5 | [1,3] hydrogen shift |
| C#CC/C=C(\N)O | 62.9 ± 0.5 | 19.3 ± 0.5 |  |
| C=C1C/C1=C(/N)O | 65.6 ± 0.5 | 29.1 ± 0.5 | [1,3] hydrogen shift |
| CC1=CC1.N=C=O | 67.2 ± 0.5 | 29.6 ± 0.5 | loss of isocyanic acid |
| C=CCC1OC1=N | 70.7 ± 2.1 | 22.3 ± 0.5 |  |
| C#CCCC(N)=O | 79.1 ± 2.1 | -4.0 ± 0.5 |  |
| C=C1CC1.N=C=O | 80.8 ± 0.5 | 18.1 ± 0.5 | loss of isocyanic acid |

CC1N=CN=N1

| product | barrier (kcal/mol) | reaction energy (kcal/mol) | kind |
|---|---|---|---|
| Cc1ncn[nH]1 | 26.3 ± 0.4 | -30.1 ± 0.4 | [1,5] hydrogen shift |
| Cc1nnc[nH]1 | 32.1 ± 0.4 | -24.0 ± 0.4 | [1,5] hydrogen shift |
| Cn1cncn1 | 41.5 ± 0.4 | -23.1 ± 0.4 | [1,5] shift of a group |
| Cn1cnnc1 | 49.6 ± 0.4 | -14.6 ± 0.4 | [1,5] shift of a group |

C/C(S)=C\CO.C=C/C=C/NO

| product | barrier (kcal/mol) | reaction energy (kcal/mol) | kind |
|---|---|---|---|
| CC(=S)[C@@H](CO)[C@H](C)/C=C/NO | 17.9 ± 0.8 | -23.8 ± 0.8 | addition |